Calculated barriers (electronic energies, gas phase; relative to separate molecules; closed-shell steps only)

{"reactant": "B[C@@H](CF)[C@H]1CN=N1", "reactions_kj_mol": [{"product": "FC[C@@H]1BN2NC[C@H]12", "barrier": 100, "error": 2}, {"product": "BC(C=C)CF.N#N", "barrier": 128, "error": 9, "type": "retro-[2+2] cycloaddition"}, {"product": "BC(/C=N/N=C)CF", "barrier": 136, "error": 2, "type": "ring opening"}, {"product": "C=N[N+]1=CC(CF)[BH2-]1", "barrier": 148, "error": 2, "type": "[2,6] sigmatropic shift"}, {"product": "FC[C@@H]1BN2C[C@H]1N2", "barrier": 157, "error": 3}, {"product": "F/C=C/[BH2-][N+]1=CCN1", "barrier": 217, "error": 2}, {"product": "F/C=C\\[BH2-][N+]1=CCN1", "barrier": 224, "error": 2}]}

---

{"reactant": "CP([C@@H](O)[SiH3])[C@@](C)(O)Br", "reactions_kj_mol": [{"product": "Br.CC(=O)P(C)C(O)[SiH3]", "barrier": 83, "error": 3, "type": "loss of hydrogen bromide"}, {"product": "Br.C=C(O)P(C)C(O)[SiH3]", "barrier": 148, "error": 3, "type": "loss of hydrogen bromide"}, {"product": "CP(C[SiH2]O)C(C)(O)Br", "barrier": 215, "error": 3}]}

---

{"reactant": "CCCNC#CSBr", "reactions_kj_mol": [{"product": "Br.CCCN=C=C=S", "barrier": 138, "error": 9, "type": "loss of hydrogen bromide"}, {"product": "C=CC.N=C=CSBr", "barrier": 201, "error": 2, "type": "loss of propene"}, {"product": "C=CC.NC#CSBr", "barrier": 338, "error": 2, "type": "loss of propene"}, {"product": "CCCN=C=CSBr", "barrier": 352, "error": 2, "type": "[1,3] hydrogen shift"}]}

---

{"reactant": "C=N[C@@H]1NNC[C@@H]1C", "reactions_kj_mol": [{"product": "C=CCNN/C=N\\C", "barrier": 237, "error": 3}, {"product": "C=N.CC1C=NNC1", "barrier": 263, "error": 2}, {"product": "C=N[C@@H]1N=[NH+][CH-][C@@H]1C.[H][H]", "barrier": 288, "error": 2, "type": "loss of hydrogen"}, {"product": "C/N=C/C(C)CN=N", "barrier": 314, "error": 2}, {"product": "C/C=C/N.C=NC=N", "barrier": 400, "error": 9}, {"product": "C=N/C=N/NCCC", "barrier": 468, "error": 2}]}

---

{"reactant": "O=CC1(F)CC1=O", "reactions_kj_mol": [{"product": "C=C(C=O)C(=O)F", "barrier": 131, "error": 2}, {"product": "C=C(F)C(=O)C=O", "barrier": 228, "error": 2}, {"product": "OC1=C(F)C1.[C-]#[O+]", "barrier": 255, "error": 2, "type": "loss of carbon monoxide"}]}

---

{"reactant": "CC(C)N(C)N(C)C#CF", "reactions_kj_mol": [{"product": "CN=C(C)C.CN=C=CF", "barrier": 110, "error": 3}, {"product": "C=NC(C)C.CN=C=CF", "barrier": 118, "error": 3}, {"product": "C[C@@H]1C[C@@H](F)[C]N(C)N1C", "barrier": 204, "error": 3}, {"product": "C/C=N/C.CN=C=C(C)F", "barrier": 279, "error": 3}]}

---

{"reactant": "C[C@@]1([C@@H](S)Cl)OCCC1=O", "reactions_kj_mol": [{"product": "CC1(C=S)OCCC1=O.Cl", "barrier": 177, "error": 3, "type": "loss of hydrogen chloride"}, {"product": "C[C@@]1(O)C(=O)CCS[C@H]1Cl", "barrier": 270, "error": 3}, {"product": "C[C@@]1([C@@H](S)Cl)[OH+]CC=C1[O-]", "barrier": 323, "error": 3, "type": "hydrogen shift"}, {"product": "C[C@@]1([C@@H](S)Cl)OCC=C1O", "barrier": 337, "error": 3, "type": "[1,3] hydrogen shift"}, {"product": "CC1OCCC1=O.S=CCl", "barrier": 401, "error": 3}]}

---

{"reactant": "CC1(Cl)CCC(Cl)=C=C1N", "reactions_kj_mol": [{"product": "CC1(Cl)CCC(Cl)=CC1=N", "barrier": 126, "error": 3, "type": "[1,3] hydrogen shift"}, {"product": "CC1=CCC(Cl)=C=C1N.Cl", "barrier": 209, "error": 3, "type": "loss of hydrogen chloride"}, {"product": "C/C(Cl)=C(\\N)C#CCl.C=C", "barrier": 259, "error": 3, "type": "retro-[4+2] cycloaddition"}, {"product": "C=C(Cl)CCC(Cl)C#CN", "barrier": 296, "error": 3}, {"product": "C[C@@]1(Cl)[C@@H]2CC(Cl)=C[C@@]21N", "barrier": 376, "error": 3}]}

---

{"reactant": "C=C(ON)OP.CC(=C=O)CP", "reactions_kj_mol": [{"product": "C/C(CP)=C1\\CC(ON)(OP)O1", "barrier": 47, "error": 4, "type": "[2+2] cycloaddition"}]}

---

{"reactant": "FC12CN1CO2", "reactions_kj_mol": [{"product": "C=NCC(=O)F", "barrier": 83, "error": 2}, {"product": "C=O.FC1=NC1", "barrier": 233, "error": 2, "type": "retro-[2+2] cycloaddition"}, {"product": "FC1=NCOC1", "barrier": 267, "error": 2}]}

---

{"reactant": "O=C(F)CO.OCSC(O)F", "reactions_kj_mol": [{"product": "CO.O=C(F)OC(F)SCO", "barrier": 350, "error": 3}]}

---

{"reactant": "FC1(S)CC1=S.O=CB1NO1", "reactions_kj_mol": [{"product": "O=CB([O-])[NH+]1CC(F)(S)C1=S", "barrier": 98, "error": 3}]}